Computed reactions, easiest found (gas phase, electronic energies; from a machine-learned potential, ±3 kJ/mol)

# C=C1OC(=C=N)N(C)C1C
- C=CC(=C)O/C(C=N)=N/C: activation energy 215 kJ/mol; ΔE -37 kJ/mol
- C=CC(=C)OC(=C=N)NC: activation energy 307 kJ/mol; ΔE 56 kJ/mol